Easiest reactions found, calculated (electronic energies, gas phase; ±0.4 kcal/mol)

Reactions of O=C1OC[C@H]2C(=O)C[C@H]2O1

| product | reaction energy (kcal/mol) | barrier (kcal/mol) |
|---|---|---|
| C=COC(=O)OCC=C=O | 12.6 | 54.2 |
| O=CCC1C=COC(=O)O1 | 1.4 | 72.0 |
| O=C1C/C=C/COC(=O)O1 | 12.8 | 77.2 |
| C=C(O)C1=COC(=O)OC1 | 4.1 | 80.7 |
| O=C1OC[C@H]2C(O)=C[C@H]2O1 | 9.8 | 81.3 |
| O=C1OCC2=C(O)CC2O1 | 18.6 | 81.5 |
| O=C=CC1CCOC(=O)O1 | 1.4 | 83.2 |
| O=C[C@@]12COC(=O)O[C@@H]1C2 | 9.1 | 84.6 |
| O=COCC1C(=O)CC1=O | 7.6 | 95.3 |